[1,5] hydrogen shift: 5 computed examples (electronic energies, gas phase; closed-shell steps only)

(barrier, reaction energy; kcal/mol)
- CC(C)/C(O)=C/C=O → CC(C)C(=O)/C=C\O: 3.7 ± 0.3, -0.4 ± 0.3
- C/N=C(O)/C=C\O → CN/C(O)=C\C=O: 4.5 ± 0.5, -2.9 ± 0.5
- O=C/C=C/C=C\C=C/O → O=CC/C=C\C=C=CO: 50.2 ± 0.4, +24.2 ± 0.4
- O=C1CC2=C1C(Cl)N2 → OC1=C2C(=NC2Cl)C1: 69.6 ± 0.7, +19.7 ± 0.6
- C#CC1=CCSC(=N)O1 → C=C=C1C=CSC(=N)O1: 80.2 ± 0.6, -1.1 ± 0.6